Isomers, calculated energies in kcal/mol (gas phase, electronic energies; best shapes found; machine-learned potential, ±0.6 kcal/mol)

C=C(C)[C@@H](C)[C@H](OCF)[SiH2]O  0
C=C(CO)[C@@H](C)[C@H](OC)[SiH2]F  0
C=C(CO)C(C)C[SiH2]OCF  1
C=C(CO)[C@@H](C)[C@@H]([SiH3])OCF  43

C=C(CC[O-])Oc1ccccc1  0
C=C([CH-]CO)Oc1ccccc1  2
[CH-]=C(CCO)Oc1ccccc1  11
c1ccc(O[C-]2CCOC2)cc1  15